Computed reactions and barriers (gas phase, electronic energies; reactants and products apart; closed-shell steps only; from a machine-learned potential)

reactant: C[CH2:3]O.OO[C:1](CC1CO1)=[O:2]
product: C[C@H:3](O)[C@@:1](C[C@@H]1CO1)(OO)[OH:2]
bonds: broken C3–H4; formed C1–C3, O2–H4
barrier: 3.49 ± 0.02 eV
reaction energy: -0.23 ± 0.02 eV

reactant: CC[OH:3].O=[C:2](OO)[CH2:1]C1CO1
product: C1OC1[CH3:1].CC[O:3][C:2](=O)OO
bonds: broken C1–C2, O3–H4; formed C1–H4, C2–O3
barrier: 3.52 ± 0.02 eV
reaction energy: -0.21 ± 0.02 eV

* * *

reactant: CC[C:1](O[OH:3])=[O:2].CC[OH:4]
product: CC[C:1](O[OH:3])([OH:2])[O:4]CC
bonds: broken O3–H5, O4–H6; formed C1–O4, O2–H5, O3–H6
barrier: 1.29 ± 0.02 eV
reaction energy: -0.06 ± 0.02 eV

reactant: CCC(=O)O[OH:1].C[CH2:2][OH:3]
product: CCC(=O)O[O:1][CH2:2]C.[OH2:3]
bonds: broken O1–H4, C2–O3; formed O1–C2, H4–O3
barrier: 2.92 ± 0.02 eV
reaction energy: -0.18 ± 0.02 eV

* * *

reactant: C[C:1](OO)=[O:2].[O+](=[CH2:3])[O-:4]
product: C[C:1]1(OO)[O:2][CH2:3]O[O:4]1
bonds: formed C1–O4, O2–C3
barrier: -0.01 ± 0.01 eV
reaction energy: -1.76 ± 0.01 eV

reactant: CC(=O)O[OH:1].[O+](=[CH2:2])[O-:3]
product: CC(=O)O[O:1][CH2:2]O[OH:3]
bonds: broken O1–H4; formed O1–C2, H4–O3
barrier: 0.07 ± 0.01 eV
reaction energy: -2.30 ± 0.01 eV

reactant: C[C:1](O[OH:3])=[O:2].[O+](=[CH2:4])[O-:5]
product: C[C:1]1([OH:2])O[O:3][CH2:4]O[O:5]1
bonds: broken O3–H6; formed C1–O5, O2–H6, O3–C4
barrier: 0.37 ± 0.02 eV
reaction energy: -2.01 ± 0.01 eV

reactant: C=[O+:3][O-:4].C[C:1](OO)=[O:2]
product: C=[O:3].C[C:1]1(OO)[O:2][O:4]1
bonds: broken O3–O4; formed C1–O4, O2–O4
barrier: 0.58 ± 0.01 eV
reaction energy: -0.37 ± 0.01 eV

reactant: OOC([CH3:1])=[O:2].[O+](=[CH2:3])[O-:4]
product: OOC(=[CH2:1])[O:2][CH2:3]O[OH:4]
bonds: broken C1–H5; formed O2–C3, H5–O4
barrier: 0.64 ± 0.01 eV
reaction energy: -0.68 ± 0.01 eV

* * *

reactant: C[C:1](OCC(=O)OO)=[O:2].[O+](=[CH2:3])[O-:4]
product: C[C:1]1(OCC(=O)OO)[O:2][CH2:3]O[O:4]1
bonds: formed C1–O4, O2–C3
barrier: -0.05 ± 0.02 eV
reaction energy: -1.79 ± 0.02 eV

reactant: CC(=O)OC[C:1](OO)=[O:2].[O+](=[CH2:3])[O-:4]
product: CC(=O)OC[C:1]1(OO)[O:2][CH2:3]O[O:4]1
bonds: formed C1–O4, O2–C3
barrier: 0.12 ± 0.02 eV
reaction energy: -1.76 ± 0.02 eV

reactant: C=[O+:3][O-:4].CC(=O)OC[C:1](OO)=[O:2]
product: C=[O:3].CC(=O)OC[C:1]1(OO)[O:2][O:4]1
bonds: broken O3–O4; formed C1–O4, O2–O4
barrier: 0.45 ± 0.02 eV
reaction energy: -0.37 ± 0.02 eV

reactant: CC(=O)OC[C:1](OO)=[O:2].[O+](=[CH2:3])[O-:4]
product: CC(=O)OC[C:1]1(OO)[O:2][O:4]O[CH2:3]1
bonds: formed C1–C3, O2–O4
barrier: 1.09 ± 0.02 eV
reaction energy: 0.48 ± 0.02 eV

* * *

reactant: C(=[O:3])[OH:4].OO[C:1](CCCl)=[O:2]
product: OO[C:1](CCCl)([OH:2])[O:3]C=[O:4]
bonds: broken O4–H5; formed C1–O3, O2–H5
barrier: 0.77 ± 0.03 eV
reaction energy: 0.17 ± 0.03 eV

reactant: O=C(CCCl)O[OH:1].O=[CH:2][OH:3]
product: O=C(CCCl)O[O:1][CH:2]=O.[OH2:3]
bonds: broken O1–H4, C2–O3; formed O1–C2, H4–O3
barrier: 2.00 ± 0.03 eV
reaction energy: 0.15 ± 0.03 eV

reactant: O=[CH:3]O.OO[C:1](CCCl)=[O:2]
product: O=[C:3](O)[O:2][CH:1](CCCl)OO
bonds: broken C3–H4; formed C1–H4, O2–C3
barrier: 3.21 ± 0.03 eV
reaction energy: -0.26 ± 0.03 eV

reactant: O=C(C[CH2:1]Cl)OO.O[CH:3]=[O:2]
product: O=C(C[CH:1](Cl)[CH:3](O)[OH:2])OO
bonds: broken C1–H4; formed C1–C3, H4–O2
barrier: 3.38 ± 0.03 eV
reaction energy: -0.12 ± 0.03 eV

* * *

reactant: C(=[O:3])[OH:4].C[C:1](OO)=[O:2]
product: C[C:1](OO)([OH:2])[O:3]C=[O:4]
bonds: broken O4–H5; formed C1–O3, O2–H5
barrier: 0.72 ± 0.02 eV
reaction energy: 0.18 ± 0.01 eV

reactant: CC(=O)O[OH:1].O[CH:3]=[O:2]
product: CC(=O)O[O:1][CH:3](O)[OH:2]
bonds: broken O1–H4; formed O1–C3, H4–O2
barrier: 1.49 ± 0.02 eV
reaction energy: -0.04 ± 0.01 eV

reactant: O=C(OO)[CH3:1].O[CH:3]=[O:2]
product: O=C(OO)[CH2:1][CH:3](O)[OH:2]
bonds: broken C1–H4; formed C1–C3, H4–O2
barrier: 2.86 ± 0.01 eV
reaction energy: 0.02 ± 0.01 eV

reactant: C[C:1](=O)[O:2]O.O=[CH:3]O
product: C[C:1](=O)[C:3](=O)O.O[OH:2]
bonds: broken C1–O2, C3–H4; formed C1–C3, O2–H4
barrier: 3.23 ± 0.01 eV
reaction energy: 0.58 ± 0.01 eV

reactant: C[C:1](OO)=[O:2].O=[CH:3]O
product: C[C:1](OO)([OH:2])[C:3](=O)O
bonds: broken C3–H4; formed C1–C3, O2–H4
barrier: 3.35 ± 0.01 eV
reaction energy: -0.13 ± 0.01 eV

* * *

reactant: C(=[O:3])[OH:4].O=C(C[C:1]#[CH:2])OO
product: O=C(C/[CH:1]=[CH:2]/[O:3]C=[O:4])OO
bonds: broken O4–H5; formed C1–H5, C2–O3
barrier: 1.47 ± 0.02 eV
reaction energy: -1.23 ± 0.02 eV

reactant: O=C(OO)[CH2:1]C#[CH:2].O[CH:4]=[O:3]
product: O=C(OO)[CH:1]=C=[CH:2][CH:4](O)[OH:3]
bonds: broken C1–H5; formed C2–C4, H5–O3
barrier: 1.55 ± 0.02 eV
reaction energy: -0.20 ± 0.02 eV

reactant: C#CCC(=O)O[OH:1].O[CH:3]=[O:2]
product: C#CCC(=O)O[O:1][CH:3](O)[OH:2]
bonds: broken O1–H4; formed O1–C3, H4–O2
barrier: 1.58 ± 0.02 eV
reaction energy: 0.01 ± 0.02 eV

* * *

reactant: C[C:1](OO)=[O:2].[N+](#[CH:3])[O-:4]
product: C[C:1]1(OO)[O:2][CH:3]=N[O:4]1
bonds: formed C1–O4, O2–C3
barrier: 1.06 ± 0.02 eV
reaction energy: -1.12 ± 0.02 eV